Lowest calculated barriers found (electronic energies, gas phase; reactants and products apart; ±0.6 kcal/mol)

reaction, barrier, reaction energy (kcal/mol)
[BH3-][N+]#C/C=C\C#CC >> BN=C=CCC#CC  51.8  -10.1
ON1CC2=C=COC(C1)O2 >> O=CC#CCN(O)CC=O  18.0  -24.6
ON1CC2=C=COC(C1)O2 >> C#CC(=O)CN(O)CC=O  20.5  -28.3
ON1CC2=C=COC(C1)O2 >> C1=COC2CN=CC=1O2.O  60.2  -21.1
NCS[C@@H]1C[C@@H]1F >> C=N.F[C@H]1C[C@H]1S  49.7  +23.3
NCS[C@@H]1C[C@@H]1F >> CN.FC1CC1=S  64.1  +35.1
NCS[C@@H]1C[C@@H]1F >> C=C(F)CSCN  69.6  -10.8
NCS[C@@H]1C[C@@H]1F >> C/C(F)=C/SCN  70.0  -14.6
NCS[C@@H]1C[C@@H]1F >> F[C@H]1C[C@H]1[NH2+]C[S-]  72.9  +28.8
NCS[C@@H]1C[C@@H]1F >> F.NCSC1C=C1  84.1  +35.6
C/N=C(/S)Cl.S=C1C=CCO1 >> CN[C@@](S)(Cl)[C@@H]1C=COC1=S  28.9  -10.4
C/N=C(/S)Cl.S=C1C=CCO1 >> C=N[C@@](S)(Cl)[C@H]1COC(=S)C1  39.6  -13.2
C/N=C(/S)Cl.S=C1C=CCO1 >> C=N[C@@](S)(Cl)[C@]1(S)C=CCO1  40.1  +3.4